Calculated reactions (gas phase, electronic energies; relative to separate molecules; products in contact; ±4 kJ/mol)

reactant: BCC(=C)C=[NH:1].C1OC12N=C2[SH:2]
product: BCC(=C)C=[NH2+:1].C1OC12N=C2[S-:2]
bonds: broken S2–H3; formed N1–H3
barrier: -8 kJ/mol
reaction energy: -13 kJ/mol